Isomers, calculated energies in kcal/mol (gas phase, electronic energies; best shapes found)

C/C=C/C(C)(F)P(Cl)OC < COC(C)P(Cl)/C=C(/C)F < C=C(F)P(Cl)CC(C)OC < CO[C@H](C)/C(=P\Cl)[C@H](C)F < CO[C@H](C)[C@@H]1P(Cl)[C@]1(C)F
0.0, 17.5 ± 0.7, 20.1 ± 0.7, 20.3 ± 0.7, 20.8 ± 0.7

---

C[C@]12C=C[C@H](CCO1)N2 < CCO/C(C)=C/C=C=N < [C-]#[N+]C(C)(C=C)OCC < CCOC1(C)C=C[C]N1 < CCOC1(C)C=C=CN1 < CC[OH+]C1(C)C=C[C-]=N1
0.0, 25.5 ± 0.6, 25.7 ± 0.7, 39.0 ± 0.6, 62.0 ± 0.6, 99.9 ± 0.6

---

O=C(CC1CO1)Oc1ccccc1 < CC(=O)[C@@H]1O[C@@H]1Oc1ccccc1 < O=CC[C@@H]1O[C@@H]1Oc1ccccc1 < OC(/C=C1/CO1)Oc1ccccc1 < c1ccc(O[C@H]2O[C@H]2[C@@H]2CO2)cc1 < [CH2-]/[O+]=C\[C@@H]1O[C@@H]1Oc1ccccc1
0.0, 8.8 ± 0.5, 14.0 ± 0.5, 31.5 ± 0.5, 37.2 ± 0.5, 81.2 ± 0.5

---

NC1CC(=O)OC1=O < NOC1=CCC(=O)O1 < NOC(=O)/C=C\C=O < NOC(=O)CC=C=O < NOc1ccc(O)o1
0.0, 59.8 ± 0.6, 63.1 ± 0.6, 63.2 ± 0.6, 75.4 ± 0.6

---

CCC(N)=O < CC(=O)CN < CC(O)C=N < C=CC(N)O < C[C@H]1O[C@H]1N
0.0, 17.7 ± 0.3, 25.4 ± 0.3, 30.5 ± 0.3, 38.5 ± 0.3

---

C=CC(=S)OC(=O)F < C=C(C=S)OC(=O)F < C=C1SC1OC(=O)F < O=C(F)OC1CC1=S < O=C(F)OSC1=CC1
0.0, 2.6 ± 0.6, 12.4 ± 0.6, 24.1 ± 0.6, 48.2 ± 0.6

---

CC(C)(C=O)C(N)N < CC(C)(C=N)C(N)O < CC1(C)[C@@H](N)N[C@H]1O
0.0, 0.7 ± 0.6, 8.4 ± 0.6

---

C=C(C/C=C/CC)C(=N)F < C=C/C(F)=N/C(C=C)CC < C=C=C(F)NC(C=C)CC < C=C/C(F)=[NH+]\[C-](C=C)CC
0.0, 7.4 ± 0.7, 37.1 ± 0.7, 39.0 ± 2.1

---

NOCC(=O)CCl < NO/C=C(\O)CCl < NOC/C(O)=C\Cl < NO/C=C(/O)CCl
0.0, 6.1 ± 0.5, 8.2 ± 0.5, 11.3 ± 0.5

---

C=CC(=O)C(C)N < CC(N)=C=CCO < CC(N)C1=CCO1 < CC(N)C1=[O+][CH-]C1
0.0, 24.3 ± 0.5, 26.6 ± 0.5, 71.7 ± 0.5